Isomers, calculated energies in kcal/mol (electronic energies, gas phase; best shapes found; ±0.6 kcal/mol)

isomer,energy
CC[C@@]1(O)CCC[C@@H]1F,0.0
CC[C@@H]1CCCO[C@H]1F,1.7
CCC1(CF)CCCO1,9.7
CC/C(=C\F)CCCO,23.1